Calculated reaction path (gas phase, electronic energies; ±2 kJ/mol)

CCC1=NCCSC1 → C=NC(=C)CC.C=S (retro-[4+2] cycloaddition)

Start (Å)
C 0.70 -0.72 -2.52
C 0.61 0.51 -1.61
C 0.20 0.16 -0.22
N 1.02 0.32 0.75
C 0.49 -0.01 2.07
C -0.70 0.88 2.41
S -2.06 0.63 1.24
C -1.19 -0.38 0.00
H 0.98 -0.44 -3.53
H 1.45 -1.42 -2.14
H -0.25 -1.25 -2.57
H -0.12 1.21 -2.02
H 1.57 1.01 -1.56
H 1.28 0.15 2.80
H 0.19 -1.06 2.12
H -0.40 1.92 2.39
H -1.07 0.64 3.41
H -1.15 -1.41 0.35
H -1.79 -0.34 -0.90

Saddle point (Å), 229 kJ/mol above the start
C 0.94 -0.62 -2.59
C 0.42 0.45 -1.64
C 0.06 -0.12 -0.29
N 1.00 0.07 0.69
C 0.73 -0.31 1.91
C -0.93 1.26 2.51
S -2.00 1.24 1.26
C -1.18 -0.67 -0.07
H 1.21 -0.18 -3.55
H 1.82 -1.11 -2.18
H 0.18 -1.38 -2.76
H -0.47 0.93 -2.06
H 1.17 1.22 -1.49
H 1.46 -0.07 2.67
H -0.04 -1.03 2.17
H -0.17 2.03 2.57
H -1.12 0.68 3.41
H -1.40 -1.29 0.78
H -1.89 -0.70 -0.88

Product (Å), +187 kJ/mol from the start
C 1.31 -0.49 -1.93
C 0.08 0.26 -1.42
C -0.50 -0.35 -0.18
N 0.38 -0.35 0.93
C 0.58 -1.44 1.54
C -0.29 2.39 1.91
S -1.80 2.62 1.41
C -1.76 -0.76 -0.07
H 1.70 -0.03 -2.82
H 2.10 -0.51 -1.18
H 1.05 -1.53 -2.17
H -0.69 0.30 -2.18
H 0.36 1.29 -1.19
H 1.22 -1.45 2.42
H 0.13 -2.38 1.22
H 0.57 2.67 1.31
H -0.07 1.95 2.88
H -2.15 -1.12 0.88
H -2.44 -0.68 -0.91

Bond lengths, start to saddle to product (Å; atoms in order): C5-C6 1.53, 2.37, 3.95; S7-C8 1.82, 2.46, 3.69